Calculated reaction energies (gas phase, electronic energies; reactants and products apart; closed-shell steps only; machine-learned potential)

**CC(=O)C#CC(N)CN=O**
* C=NO.CC(=O)C#CC=N, reaction energy 0.30 ± 0.03 eV
* CC(=O)C#CC(=[NH2+])CN[O-], reaction energy 0.39 ± 0.09 eV  ([1,3] hydrogen shift)
* CC(O)=C=C=C(N)CN=O, reaction energy 0.45 ± 0.03 eV  ([1,5] hydrogen shift)
* CC(O)=C=C1NC1CN=O, reaction energy 1.28 ± 0.03 eV
* CC(=O)C1=CC(N)C=NO1, reaction energy -1.80 ± 0.03 eV
* CC(=O)/C=C1/NC1CN=O, reaction energy 0.06 ± 0.03 eV

**Br.C=NCCC#N**
* C=NCCC(=N)Br, reaction energy -0.22 ± 0.02 eV  (addition)

**C=C(F)/C=C/C1CN1**
* C=[NH+][CH-]/C=C/C(=C)F, reaction energy 0.51 ± 0.03 eV  (ring opening)
* C=C=C=CC1CN1.F, reaction energy 1.59 ± 0.03 eV  (loss of hydrogen fluoride)
* C=C=C/C=C1\CN1.F, reaction energy 1.55 ± 0.03 eV  (loss of hydrogen fluoride)
* C/C(F)=C/C1[C@@H]2N[C@@H]12, reaction energy 1.07 ± 0.02 eV

**C=CC=C.C=NCCCl**
* ClCCN1CC=CCC1, reaction energy -1.45 ± 0.03 eV  ([4+2] cycloaddition)
* C=CC(C)C/N=C/CCl, reaction energy -1.06 ± 0.03 eV  (addition)

**N/C=N/CC(N)=O**
* N=C(O)C/N=C/N, reaction energy 0.53 ± 0.02 eV  ([1,3] hydrogen shift)
* N=CNCC(N)=O, reaction energy -0.03 ± 0.02 eV  ([1,3] hydrogen shift)
* N[C@@H]1C=N[C@@H](N)O1, reaction energy 0.87 ± 0.02 eV
* C=NCN.N=C=O, reaction energy 1.36 ± 0.02 eV  (loss of isocyanic acid)

**C=C1NC=CC1(C)CO**
* C=O.Cc1cc[nH]c1C, reaction energy 0.02 ± 0.03 eV  (loss of formaldehyde)
* C=C1NCC=C1C.C=O, reaction energy 0.82 ± 0.03 eV  (loss of formaldehyde)
* C[C@@]12C=CN[C@H]1COC2, reaction energy 0.64 ± 0.03 eV

**CO/C=N/CC(=O)O**
* C=NCOC.O=C=O, reaction energy 0.34 ± 0.02 eV  (loss of carbon dioxide)
* CO[C@@H]1N=C[C@H](O)O1, reaction energy 0.78 ± 0.02 eV
* CO/C=[NH+]/C=C(\[O-])O, reaction energy 1.24 ± 0.02 eV  ([1,2] hydrogen shift)
* CO/C=N/C=C(O)O, reaction energy 0.85 ± 0.02 eV  ([1,3] hydrogen shift)
* CO[C@@H]1N=C[C@@H](O)O1, reaction energy 0.82 ± 0.02 eV
* C/N=C/OC.O=C=O, reaction energy -0.23 ± 0.02 eV  (loss of carbon dioxide)

**C[SiH2]SSC**
* CS[SiH](C)S, reaction energy -0.96 ± 0.02 eV
* CS[SiH2]SC, reaction energy -0.25 ± 0.02 eV
* C=S.C[SiH2]S, reaction energy 1.31 ± 0.02 eV
* C=[SiH2].CSS, reaction energy 3.00 ± 0.02 eV